Computed reactions and barriers (gas phase, electronic energies; reactants and products apart; closed-shell steps only)

CC(=O)[CH:3](/C=[CH:4]/C)[CH:2]=C=[CH2:1] → CC(=O)/[CH:3]=C/[CH:4](C)[CH2:1]C#[CH:2] ([3,3] sigmatropic shift): broken C2–C3; formed C1–C4; ΔE -0.10 ± 0.02 eV, Ea = 1.55 ± 0.02 eV

C=[C:1]=C[CH:2](/C=C/C)C(C)=O → C=[CH:1]/C=[C:2](\C=C\C)C(C)=O ([1,3] hydrogen shift): broken C2–H3; formed C1–H3; ΔE -0.81 ± 0.02 eV, Ea = 2.85 ± 0.02 eV

C=C=C[CH:1](/C=C/C)C(C)=[O:2] → C=C=C[C:1](/C=C/C)=C(\C)[OH:2] (rearrangement): broken C1–H3; formed O2–H3; ΔE 0.13 ± 0.02 eV, Ea = 3.16 ± 0.02 eV


CC1=C[CH:1]=N[CH2:2]1.FC(P)[CH:4]=[CH2:3] → CC1=C[C@@H:1]([CH2:3][CH2:4][C@@H](F)P)N=[CH:2]1 (addition): broken C2–H5; formed C1–C3, H5–C4; ΔE -1.14 ± 0.03 eV, Ea = 1.18 ± 0.03 eV

CC1=C[CH:1]=N[CH2:2]1.FC(P)[CH:4]=[CH2:3] → CC1=C[C@@H:1]([C@@H:4]([C@@H](F)P)[CH3:3])N=[CH:2]1 (addition): broken C2–H5; formed C1–C4, H5–C3; ΔE -1.16 ± 0.03 eV, Ea = 1.23 ± 0.03 eV

C[C:1]1=CC=[N:2]C1.FC(P)[CH:4]=[CH2:3] → C[C@@:1]12C=C[N:2](C1)[CH2:3][C@H:4]2[C@@H](F)P ([4+2] cycloaddition): formed C1–C4, N2–C3; ΔE -0.39 ± 0.03 eV, Ea = 1.29 ± 0.03 eV

CC1=[CH:1]C=N[CH2:2]1.FC(P)[CH:4]=[CH2:3] → CC1=[CH:2]N=C[C@H:1]1[C@@H:4]([C@@H](F)P)[CH3:3] (addition): broken C2–H5; formed C1–C4, H5–C3; ΔE -1.00 ± 0.03 eV, Ea = 1.37 ± 0.03 eV

C1=NCC([CH3:1])=[CH:2]1.FC(P)[CH:4]=[CH2:3] → F[C@@H](P)[C@@H:4]([C@@H:2]1C=NCC1=[CH2:1])[CH3:3] (addition): broken C1–H5; formed C2–C4, H5–C3; ΔE -0.80 ± 0.03 eV, Ea = 1.60 ± 0.03 eV

C=CC(F)[PH2:3].C[C:1]1=CC=[N:2]C1 → C=C[C@@H](F)[PH:3][N:2]1C=C[C@H:1](C)C1 (addition): broken P3–H4; formed C1–H4, N2–P3; ΔE -0.85 ± 0.03 eV, Ea = 1.84 ± 0.09 eV


CC(=C=[NH:2])C(C1CCO1)=[CH2:1] → C/C(C#[N:2])=C(\C1CCO1)[CH3:1] ([1,5] hydrogen shift): broken N2–H3; formed C1–H3; ΔE -1.07 ± 0.03 eV, Ea = 1.79 ± 0.03 eV

C=C(C(C)=C=N)[CH:1]1[CH2:2][CH2:3][O:4]1 → C=C(C(C)=C=N)[CH:1]=[CH2:2].[CH2:3]=[O:4] (retro-[2+2] cycloaddition): broken C1–O4, C2–C3; ΔE 0.54 ± 0.03 eV, Ea = 2.53 ± 0.09 eV

N=[C:3]=C(C(C1CCO1)=[CH2:1])[CH3:2] → N=[C:3]1/C(=C(\C2CCO2)[CH3:1])[CH2:2]1 (rearrangement): broken C2–H4; formed C1–H4, C2–C3; ΔE 0.95 ± 0.03 eV, Ea = 3.18 ± 0.03 eV


CC1(C)C[SiH2:1][C:2]1=[S:3] → CC1(C)C[Si@H:1]2[C@@H:2]1[S:3]2 (rearrangement): broken Si1–H4; formed Si1–S3, C2–H4; ΔE -0.61 ± 0.02 eV, Ea = 2.21 ± 0.09 eV

C[C:2]1([CH3:1])C[SiH2][C:3]1=S → C[C:2](C[SiH2][CH:3]=S)=[CH2:1] (rearrangement): broken C1–H4, C2–C3; formed C3–H4; ΔE 0.17 ± 0.02 eV, Ea = 2.43 ± 0.02 eV


[O-][n+]1snc2c1C=[N:2][CH:1]2F → [O-]n1snc2[c:1](F)[nH+:2]cc1-2 ([1,2] hydrogen shift): broken C1–H3; formed N2–H3; ΔE 0.38 ± 0.03 eV, Ea = 2.39 ± 0.03 eV

[O-][n+]1sn[c:1]2c1C=N[CH:2]2F → [O-]N1[S+]=N[CH:1]2C1=CN=[C:2]2F ([1,2] hydrogen shift): broken C2–H3; formed C1–H3; ΔE 1.76 ± 0.09 eV, Ea = 2.39 ± 0.04 eV

[O-][n+]1sn[c:1]2c1C=N[CH:2]2[F:3] → [O-]N1[S+]=N[C:1]2([F:3])C1=CN=[CH:2]2 ([1,2] shift of a group): broken C2–F3; formed C1–F3; ΔE 2.05 ± 0.09 eV, Ea = 2.62 ± 0.03 eV

FC1N=[CH:2]c2c1ns[n+]2[O-:1] → FC1N=[C:2]=C2C1=NSN2[OH:1] ([1,4] hydrogen shift): broken C2–H3; formed O1–H3; ΔE 2.98 ± 0.04 eV, Ea = 3.39 ± 0.03 eV

[O-][n+:1]1c2c(n[s:2]1)[CH:3](F)N=C2 → O=[N:1]C1=CN=[C:3](F)/C1=N/[SH:2] (rearrangement): broken N1–S2, C3–H4; formed S2–H4; ΔE 0.90 ± 0.03 eV, Ea = 4.37 ± 0.03 eV


N[C@H:1]1[BH:2]C(=O)N[C@@H:3]1CO → [NH2+]=[CH:1][BH-:2]1C(=O)N[CH:3]1CO ([1,2] shift of a group): broken C1–C3; formed B2–C3; ΔE 0.34 ± 0.03 eV, Ea = 0.86 ± 0.03 eV

N[C@H]1BC(=[O:1])[NH:2][C@@H]1CO → N[C@H]1BC([OH:1])=[N:2][C@@H]1CO ([1,3] hydrogen shift): broken N2–H3; formed O1–H3; ΔE 0.19 ± 0.03 eV, Ea = 2.01 ± 0.03 eV


CC(=O)[S:2][N:3]=O.CC(F)[SH:1] → CC(=O)[SH:2].CC(F)[S:1][N:3]=O (exchange): broken S1–H4, S2–N3; formed S1–N3, H4–S2; ΔE -0.17 ± 0.03 eV, Ea = 0.84 ± 0.03 eV

CC(F)[SH:1].C[C:2](=O)[S:3]N=O → CC(F)[S:1][C:2](C)=O.O=N[SH:3] (exchange): broken S1–H4, C2–S3; formed S1–C2, H4–S3; ΔE -0.16 ± 0.03 eV, Ea = 1.56 ± 0.03 eV

CC(F)[SH:1].C[C:2](SN=O)=[O:3] → C[C@H](F)[S:1][C@@:2](C)(SN=O)[OH:3] (addition): broken S1–H4; formed S1–C2, H4–O3; ΔE -0.30 ± 0.03 eV, Ea = 1.70 ± 0.03 eV


O[C:2]1([OH:1])O[O:3]1 → O[C:2](O[OH:3])=[O:1] (rearrangement): broken O1–H4, C2–O3; formed O3–H4; ΔE -0.80 ± 0.01 eV, Ea = 1.30 ± 0.01 eV

O1O[C:2]1([OH:1])[OH:3] → O1O[C:2]1=[O:1].[OH2:3] (loss of water): broken O1–H4, C2–O3; formed O3–H4; ΔE 0.44 ± 0.01 eV, Ea = 2.18 ± 0.01 eV


CC[C@H](N)[CH2:1][Si@H:2](N)[OH:3] → CCC(N)[CH3:1].N[SiH:2]=[O:3] (fragmentation): broken C1–Si2, O3–H4; formed C1–H4; ΔE 1.64 ± 0.02 eV, Ea = 2.93 ± 0.02 eV

C[CH2:1][C@@H:2](C[Si@H](N)O)[NH2:3] → C/[CH:1]=[CH:2]/C[SiH](N)O.[NH3:3] (loss of ammonia): broken C1–H4, C2–N3; formed N3–H4; ΔE 0.72 ± 0.02 eV, Ea = 3.40 ± 0.02 eV

N[C@@H](C[CH3:1])[CH2:2][Si@H:3](N)O → N[C@@H](C[CH2:1][Si@H:3](N)O)[CH3:2] (rearrangement): broken C1–H4, C2–Si3; formed C1–Si3, C2–H4; ΔE 0.13 ± 0.02 eV, Ea = 3.96 ± 0.02 eV

CC[C@H:1]([NH2:2])[CH2:3][Si@H](N)O → CC[CH:1]=[NH:2].N[SiH](O)[CH3:3] (fragmentation): broken C1–C3, N2–H4; formed C3–H4; ΔE 0.79 ± 0.02 eV, Ea = 4.35 ± 0.03 eV


CC=[C:3]=[CH:4]NN.N1PC1C([CH3:1])=[S:2] → C/C=[CH:3]/[C@@H:4](NN)[S:2]C([C@@H]1NP1)=[CH2:1] (addition): broken C1–H5; formed S2–C4, H5–C3; ΔE -1.03 ± 0.04 eV, Ea = 0.90 ± 0.04 eV

CC=[C:3]=C[NH:4]N.C[C:1](C1NP1)=[S:2] → C/C=[C:3](\C=[N:4]/N)[S:2][C@H:1](C)[C@@H]1NP1 (addition): broken N4–H5; formed C1–H5, S2–C3; ΔE -1.69 ± 0.04 eV, Ea = 0.91 ± 0.04 eV

C[C:1](C1NP1)=[S:2].C[CH:3]=C=[CH:4]NN → C[C@H:1]([C@@H]1NP1)[S:2][C@H:4](C#[C:3]C)NN (addition): broken C3–H5; formed C1–H5, S2–C4; ΔE -0.51 ± 0.04 eV, Ea = 0.97 ± 0.04 eV

CC(=S)C1N[PH:1]1.CC=[C:2]=[CH:3]NN → C/C=[C:2](/[P:1]1NC1C(C)=S)[CH2:3]NN (addition): broken P1–H4; formed P1–C2, H4–C3; ΔE -1.77 ± 0.04 eV, Ea = 1.33 ± 0.04 eV


FC/C(=C(\Cl)[CH2:2][OH:3])[NH2:1] → FCC(C(Cl)=[CH2:2])=[NH:1].[OH2:3] (loss of water): broken N1–H4, C2–O3; formed O3–H4; ΔE 0.43 ± 0.02 eV, Ea = 1.65 ± 0.02 eV


CC(O)(O[SH:3])/[CH:2]=[N:1]\C → C[C@@]1(O)O[S:3][C@@H:2]1[NH:1]C (rearrangement): broken S3–H4; formed N1–H4, C2–S3; ΔE -0.35 ± 0.02 eV, Ea = 1.72 ± 0.02 eV

C/N=C\[C:1](C)([OH:2])[O:3]S → C/N=C\[C:1](C)=[O:2].S[OH:3] (fragmentation): broken C1–O3, O2–H4; formed O3–H4; ΔE 0.42 ± 0.02 eV, Ea = 1.85 ± 0.02 eV

C/N=C\[C:1](O)([CH3:2])[O:3]S → C/N=C\[C:1](O)=[CH2:2].S[OH:3] (fragmentation): broken C1–O3, C2–H4; formed O3–H4; ΔE 0.81 ± 0.02 eV, Ea = 2.47 ± 0.02 eV

C/N=C\[C:1](OS)([CH3:2])[OH:3] → C/N=C\[C:1](OS)=[CH2:2].[OH2:3] (loss of water): broken C1–O3, C2–H4; formed O3–H4; ΔE 0.77 ± 0.03 eV, Ea = 3.29 ± 0.03 eV